Calculated reaction energies (electronic energies, gas phase; reactants and products apart; closed-shell steps only; ±3 kJ/mol)

Reactant: CCC(=O)N/C(C)=N/C
Product: CC/C(O)=N\C(C)=N\C
Reaction energy: +42 kJ/mol

Reactant: CCC(=O)N/C(C)=N/C
Product: C/N=C(\C)N=C=O.CC
Reaction energy: +70 kJ/mol

* * *

Reactant: CC1=C(C)C(Cl)ON(C)C1
Product: CC1=CON(C)C=C1C.Cl
Reaction energy: +86 kJ/mol

Reactant: CC1=C(C)C(Cl)ON(C)C1
Product: C=NC/C(C)=C(/C)C(O)Cl
Reaction energy: -80 kJ/mol

Reactant: CC1=C(C)C(Cl)ON(C)C1
Product: C/N=C/C(C)=C(/C)C(O)Cl
Reaction energy: -105 kJ/mol

Reactant: CC1=C(C)C(Cl)ON(C)C1
Product: CNC/C(C)=C(/C)C(=O)Cl
Reaction energy: -128 kJ/mol

Reactant: CC1=C(C)C(Cl)ON(C)C1
Product: CN[C@H]1O[C@H](Cl)C(C)=C1C
Reaction energy: -150 kJ/mol

* * *

Reactant: C=C=C1NCC1N
Product: CC#CNCC=N
Reaction energy: -21 kJ/mol

Reactant: C=C=C1NCC1N
Product: C=CC1=NCC1N
Reaction energy: -83 kJ/mol

Reactant: C=C=C1NCC1N
Product: C=C=C1N[CH-]C1[NH3+]
Reaction energy: +304 kJ/mol

Reactant: C=C=C1NCC1N
Product: C=C=C(C=N)NC
Reaction energy: -55 kJ/mol

* * *

Reactant: FC1=C(S)CC1.OC#CC(F)=S
Product: OC1=C=C(F)S[C@]2(F)CC[C@]12S
Reaction energy: -145 kJ/mol

Reactant: FC1=C(S)CC1.OC#CC(F)=S
Product: FC1=C(S)CC1.O=C=CC(F)=S
Reaction energy: -155 kJ/mol

* * *

Reactant: C#CC(=N)C=O.CC(O)/C=C/O
Product: C=C(C(=N)C=O)[C@H](C=O)[C@H](C)O
Reaction energy: -200 kJ/mol

Reactant: C#CC(=N)C=O.CC(O)/C=C/O
Product: CC(/C=C/O)O/C=C/C(=N)C=O
Reaction energy: -153 kJ/mol

Reactant: C#CC(=N)C=O.CC(O)/C=C/O
Product: C=C(OC(C)/C=C/O)C(=N)C=O
Reaction energy: -135 kJ/mol

* * *

Reactant: CCC(=O)[C@H](O)[C@@H](Cl)NN
Product: CCC(=O)C(O)/C=N/N.Cl
Reaction energy: +56 kJ/mol

Reactant: CCC(=O)[C@H](O)[C@@H](Cl)NN
Product: CC[C@@]1(O)[C@H](O)[C@@H](Cl)N1N
Reaction energy: +57 kJ/mol

Reactant: CCC(=O)[C@H](O)[C@@H](Cl)NN
Product: CCC(=O)C(O)[C-](Cl)N[NH3+]
Reaction energy: +288 kJ/mol

Reactant: CCC(=O)[C@H](O)[C@@H](Cl)NN
Product: CC/C(O)=C(\O)C(Cl)NN
Reaction energy: +52 kJ/mol

Reactant: CCC(=O)[C@H](O)[C@@H](Cl)NN
Product: CCC(=O)C=O.NNCCl
Reaction energy: +98 kJ/mol

* * *

Reactant: CCC1(COC)CCCNC1
Product: C=NCCCC(CC)COC
Reaction energy: +70 kJ/mol

Reactant: CCC1(COC)CCCNC1
Product: C=NCC(CC)(CC)COC
Reaction energy: +66 kJ/mol

Reactant: CCC1(COC)CCCNC1
Product: C/C=C(/CNCCC)COC
Reaction energy: +80 kJ/mol

* * *

Reactant: CCC=C=C=C(CC)C(C)=O
Product: C=C(O)C(=C=C=CCC)CC
Reaction energy: +46 kJ/mol

Reactant: CCC=C=C=C(CC)C(C)=O
Product: CCC#C/C(C)=C\CC.[C-]#[O+]
Reaction energy: -4 kJ/mol

Reactant: CCC=C=C=C(CC)C(C)=O
Product: CCC(C#CC1CC1)C(C)=O
Reaction energy: +21 kJ/mol

* * *

Reactant: CNC1=CC[C@H]2[C@H](C#N)P12
Product: CNC1=P2=C(C#N)C2CC1
Reaction energy: +150 kJ/mol

Reactant: CNC1=CC[C@H]2[C@H](C#N)P12
Product: CNC1=PC(C#N)CC=C1
Reaction energy: -15 kJ/mol

* * *

Reactant: CSC(=N)CC(C)SN
Product: C=C(N)SC.C=CSN
Reaction energy: +137 kJ/mol

Reactant: CSC(=N)CC(C)SN
Product: CS[C@]1(N)C[C@@H](C)SN1
Reaction energy: -16 kJ/mol

Reactant: CSC(=N)CC(C)SN
Product: CS/C(N)=C\C(C)SN
Reaction energy: +30 kJ/mol

Reactant: CSC(=N)CC(C)SN
Product: CC(C=C=N)SN.CS
Reaction energy: +152 kJ/mol

Reactant: CSC(=N)CC(C)SN
Product: CC(C)SN.CSC#N
Reaction energy: +60 kJ/mol

* * *

Reactant: C1CN2CC1O2
Product: C=NCCC=O
Reaction energy: -182 kJ/mol

* * *

Reactant: CC[C@H]1C[C@@]1(F)[C@H](C)CO
Product: C=C(C)[C@]1(F)C[C@@H]1CC.O
Reaction energy: +44 kJ/mol

Reactant: CC[C@H]1C[C@@]1(F)[C@H](C)CO
Product: CCC/C=C(/F)C(C)CO
Reaction energy: -34 kJ/mol

Reactant: CC[C@H]1C[C@@]1(F)[C@H](C)CO
Product: C/C=C/[C@](C)(F)[C@H](C)CO
Reaction energy: -45 kJ/mol

Reactant: CC[C@H]1C[C@@]1(F)[C@H](C)CO
Product: CCC1=C(C(C)CO)C1.F
Reaction energy: +142 kJ/mol

Reactant: CC[C@H]1C[C@@]1(F)[C@H](C)CO
Product: CC[C@H]1C=C1[C@H](C)CO.F
Reaction energy: +155 kJ/mol

Reactant: CC[C@H]1C[C@@]1(F)[C@H](C)CO
Product: CCC(C)/C(F)=C(\C)CO
Reaction energy: -38 kJ/mol

Reactant: CC[C@H]1C[C@@]1(F)[C@H](C)CO
Product: CCC(C)/C(F)=C(/C)CO
Reaction energy: -41 kJ/mol

Reactant: CC[C@H]1C[C@@]1(F)[C@H](C)CO
Product: C=O.CC[C@H]1C[C@@]1(F)CC
Reaction energy: +81 kJ/mol